Easiest reactions found, calculated (gas phase, no zero-point energy; reactants and products apart; closed-shell steps only)

Reactant: C[N]([N+]#N)[Al-]([Cl])([Cl])[Cl]
Product: C=[NH+][Al-]([Cl])([Cl])[Cl].N#N
Barrier: 137 ± 9 kJ/mol
Reaction energy: -237 ± 2 kJ/mol

Reactant: C[N]([N+]#N)[Al-]([Cl])([Cl])[Cl]
Product: C=[N+](N=N)[Al-]([Cl])([Cl])[Cl]
Barrier: 260 ± 2 kJ/mol
Reaction energy: 44 ± 2 kJ/mol

Reactant: COC(C=O)CS
Product: CO[C@H]1CS[C@@H]1O
Barrier: 198 ± 2 kJ/mol
Reaction energy: 7 ± 2 kJ/mol

Reactant: COC(C=O)CS
Product: C=O.O/C=C/CS
Barrier: 254 ± 2 kJ/mol
Reaction energy: 71 ± 2 kJ/mol

Reactant: COC(C=O)CS
Product: CO/C(=C/O)CS
Barrier: 308 ± 2 kJ/mol
Reaction energy: 29 ± 2 kJ/mol

Reactant: COC(C=O)CS
Product: C=S.C[OH+]/C=C/[O-]
Barrier: 349 ± 2 kJ/mol
Reaction energy: 398 ± 2 kJ/mol

Reactant: COC(C=O)CS
Product: COC1COSC1
Barrier: 373 ± 2 kJ/mol
Reaction energy: 45 ± 2 kJ/mol

Reactant: CC[C@H]1CN[C@]1(C)CCO
Product: C=CCC.CC(=N)CCO
Barrier: 283 ± 9 kJ/mol
Reaction energy: 22 ± 3 kJ/mol

Reactant: CC[C@H]1CN[C@]1(C)CCO
Product: C.CCC1CN=C1CCO
Barrier: 354 ± 9 kJ/mol
Reaction energy: 59 ± 3 kJ/mol

Reactant: CC[C@H]1CN[C@]1(C)CCO
Product: C/C=C/C(C)(CCO)NC
Barrier: 416 ± 3 kJ/mol
Reaction energy: -15 ± 3 kJ/mol

Reactant: C=C1C(=O)[C@H](N)C=C[C@@]1(C)N
Product: C[C@@]1(N)[C@H]2C=C(N)C(=O)[C@]21C
Barrier: 257 ± 3 kJ/mol
Reaction energy: -18 ± 3 kJ/mol

Reactant: C=C1C(=O)[C@H](N)C=C[C@@]1(C)N
Product: C=C=C1O[C@](C)(N)C=C[C@H]1N
Barrier: 311 ± 3 kJ/mol
Reaction energy: 117 ± 3 kJ/mol

Reactant: CC1(C#[NH+])[BH2-]C1
Product: BC(=N)C(=C)C
Barrier: 29 ± 2 kJ/mol
Reaction energy: -15 ± 2 kJ/mol

Reactant: CC1(C#[NH+])[BH2-]C1
Product: CC1(C=N)BC1
Barrier: 76 ± 2 kJ/mol
Reaction energy: 23 ± 2 kJ/mol

Reactant: CC1(C#[NH+])[BH2-]C1
Product: BCC(=C)C#N.[H][H]
Barrier: 308 ± 2 kJ/mol
Reaction energy: 58 ± 2 kJ/mol

Reactant: CC1(C#[NH+])[BH2-]C1
Product: [NH2+]=C1CC12[BH2-]C2
Barrier: 409 ± 2 kJ/mol
Reaction energy: 96 ± 2 kJ/mol

Reactant: C/C(F)=C/CF.NCS/C=C/F
Product: C[C@](F)(/C=C/F)[C@H](F)CSCN
Barrier: 191 ± 4 kJ/mol
Reaction energy: -98 ± 4 kJ/mol

Reactant: C/C(F)=C/CF.NCS/C=C/F
Product: NCSCC(F)C/C(F)=C/CF
Barrier: 349 ± 4 kJ/mol
Reaction energy: -89 ± 4 kJ/mol

Reactant: C=C/N=C(/CO)SSC
Product: CSSC1(CO)CC=N1
Barrier: 173 ± 3 kJ/mol
Reaction energy: 31 ± 3 kJ/mol

Reactant: C=C/N=C(/CO)SSC
Product: CSC/C=N\C(=S)CO
Barrier: 216 ± 3 kJ/mol
Reaction energy: 5 ± 3 kJ/mol

Reactant: C=C/N=C(/CO)SSC
Product: CSC/C=N/C(=S)CO
Barrier: 226 ± 9 kJ/mol
Reaction energy: 7 ± 3 kJ/mol

Reactant: CC=C=NC(N)(N=O)NNC
Product: CC=C=NC(=N)N(O)NNC
Barrier: 191 ± 3 kJ/mol
Reaction energy: 6 ± 3 kJ/mol

Reactant: CC=C=NC(N)(N=O)NNC
Product: CC=C=NC([NH3+])(N=O)[N-]NC
Barrier: 210 ± 3 kJ/mol
Reaction energy: 116 ± 3 kJ/mol

Reactant: CC=C=NC(N)(N=O)NNC
Product: CC=C=N/C(N=O)=N/NC.N
Barrier: 262 ± 3 kJ/mol
Reaction energy: 42 ± 4 kJ/mol